Easiest reactions found, calculated (electronic energies, gas phase; products apart; closed-shell steps only; machine-learned potential)

product, barrier, reaction energy (kcal/mol)

C/C(=N\O)C(C)(O)CO
C/C(O)=C(\C)NO.C=O	46.1 ± 0.6	+33.0 ± 0.6  (loss of formaldehyde)
C[C@@]1(NO)OC[C@]1(C)O	65.6 ± 0.6	+18.8 ± 0.6
C=C(CO)/C(C)=N/O.O	68.2 ± 0.7	+14.8 ± 0.6  (loss of water)
CC(=C\O)/C(C)=N/O.O	75.7 ± 0.7	+10.3 ± 0.6  (loss of water)
C/C(CO)=C(/C)N=O.O	83.0 ± 0.7	+31.4 ± 0.6  (loss of water)
C[C@H](N=O)[C@](C)(O)CO	85.9 ± 0.7	+19.3 ± 0.6  ([1,3] hydrogen shift)
C.C/C(=N\O)C(=O)CO	90.9 ± 0.7	+8.4 ± 0.6  (loss of methane)
C/C(=N\O)C(C)O.C=O	94.5 ± 0.6	+22.9 ± 0.6  (loss of formaldehyde)


CCSSC(C)(C)ON
CC(C)=O.CCS(N)=S	51.0 ± 2.1	-14.6 ± 0.6  (loss of acetone)
C=C.CC(C)(ON)SS	77.2 ± 0.6	+27.2 ± 0.6  (loss of ethylene)
C[CH-][SH+]SC(C)(C)ON	85.4 ± 0.7	+49.6 ± 0.6  ([1,2] hydrogen shift)


CS[C@](C)([SiH3])[C@@H](N)O
CSC(C)([SiH3])C=O.N	40.1 ± 0.6	+9.8 ± 0.6  (loss of ammonia)
CSC(C)([SiH3])C=N.O	50.0 ± 0.6	+12.9 ± 0.6  (loss of water)
CS[SiH2][C@@H](C)[C@@H](N)O	67.1 ± 0.6	-21.2 ± 0.6
CC(=[SiH2])C(N)O.CS	73.3 ± 0.6	+42.7 ± 0.6  (loss of methanethiol)
CSC(C)[SiH3].N=CO	94.8 ± 0.6	+13.2 ± 0.6